Computed barriers and reaction energies (electronic energies, gas phase; relative to separate molecules; products apart, ions in contact; closed-shell steps only; machine-learned potential)

C=[C:1]=C[CH2:2][S:3][C@H:4]1C[C@]1(O)SN>>C=[CH:1]C=[CH2:2].NSC1(O)C[C:4]1=[S:3]
broken C2–S3, C4–H5; formed C1–H5
energy change +17.4 ± 0.8 kcal/mol   activation energy 47.4 ± 0.8 kcal/mol

C=[C:1]=C[CH2:2][S:3][C@@H:4]1[C@@](O)(SN)[CH2:5]1>>C=[C:1](C=[CH2:2])[CH2:5]C(O)(SN)[CH:4]=[S:3]
broken C2–S3, C4–C5; formed C1–C5
energy change -25.8 ± 0.8 kcal/mol   activation energy 48.2 ± 0.8 kcal/mol

C=C=CCS[C@H]1[CH2:1][C@@:2]1(SN)[OH:3]>>C=C=CCSC([CH3:1])[C:2](SN)=[O:3]
broken C1–C2, O3–H4; formed C1–H4
energy change -29.2 ± 0.8 kcal/mol   activation energy 56.8 ± 2.1 kcal/mol

C=C=CCS[C@H]1C[C@:1]1([OH:2])[S:3]N>>C=C=CCSC1C[C:1]1=[O:2].N[SH:3]
broken C1–S3, O2–H4; formed S3–H4
energy change +30.3 ± 0.8 kcal/mol   activation energy 58.2 ± 0.8 kcal/mol

C=C=CCS[C@H]1[CH2:1][C@:2]1(O)[S:3][NH2:4]>>C=C=CCSC([CH2:1][NH2:4])[C:2](O)=[S:3]
broken C1–C2, S3–N4; formed C1–N4
energy change -30.2 ± 0.8 kcal/mol   activation energy 68.9 ± 2.1 kcal/mol


C[CH:1](N1CCC1)[CH2:2][F:3]>>C[C:1](N1CCC1)=[CH2:2].[FH:3]
broken C1–H4, C2–F3; formed F3–H4
energy change +6.5 ± 0.6 kcal/mol   activation energy 63.7 ± 0.6 kcal/mol

C[CH:1](N1CCC1)[CH2:2][F:3]>>C[C:1](N1CCC1)([CH3:2])[F:3]
broken C1–H4, C2–F3; formed C1–F3, C2–H4
energy change -12.8 ± 0.6 kcal/mol   activation energy 63.7 ± 0.6 kcal/mol

FC[CH:2]([CH3:1])[N:3]1CCC1>>C1C[NH:3]C1.FC[CH:2]=[CH2:1]
broken C1–H4, C2–N3; formed N3–H4
energy change +26.4 ± 0.6 kcal/mol   activation energy 68.1 ± 0.6 kcal/mol

C1CN([CH:2]([CH3:1])[CH2:3][F:4])C1>>C1CN([CH:2]([CH2:3][CH3:1])[F:4])C1
broken C1–C2, C3–F4; formed C1–C3, C2–F4
energy change -8.0 ± 0.6 kcal/mol   activation energy 72.5 ± 0.6 kcal/mol


NP[N:4](C#[CH:3])[CH3:5].N[CH:1]=[C:2]=C1CC1>>NP[N:4]=C=[CH:3][CH:1](N)[C:2](=C1CC1)[CH3:5]
broken N4–C5; formed C1–C3, C2–C5
energy change -55.3 ± 0.8 kcal/mol   activation energy 75.2 ± 0.8 kcal/mol


c1csc(C[C:1]#[N+][CH2:2][O:3][CH3:4])c1>>[O:3]=[CH2:4].c1csc(C[CH:1]=[N+]=[CH2:2])c1
broken C2–O3, C4–H5; formed C1–H5
energy change +10.8 ± 0.8 kcal/mol   activation energy 30.0 ± 0.8 kcal/mol

COC[N+]#CCc1c[cH:1][cH:2][s:3]1>>COC[N+]#CCC(C=[C:1]=[CH2:2])=[S:3]
broken C1–H4, C2–S3; formed C2–H4
energy change +46.1 ± 0.8 kcal/mol   activation energy 99.5 ± 0.8 kcal/mol


CC[CH2:1][NH:2][O:3]C(C)=[NH:4]>>CC(=[O:3])[NH2:4].CC[CH:1]=[NH:2]
broken C1–H5, N2–O3; formed N4–H5
energy change -34.8 ± 0.6 kcal/mol   activation energy 38.8 ± 0.6 kcal/mol

CCC[NH:1]O[C:2](C)=[NH:3]>>CCC[N:1]1O[C:2]1(C)[NH2:3]
broken N1–H4; formed N1–C2, N3–H4
energy change +9.8 ± 0.6 kcal/mol   activation energy 52.0 ± 0.6 kcal/mol

CC[CH2:1][NH:2][O:3]C(C)=N>>CC(=N)[OH:3].CC[CH:1]=[NH:2]
broken C1–H4, N2–O3; formed O3–H4
energy change -24.2 ± 0.6 kcal/mol   activation energy 57.6 ± 0.6 kcal/mol

CCCNOC([CH3:1])=[NH:2]>>CCCNOC(=[CH2:1])[NH2:2]
broken C1–H3; formed N2–H3
energy change +12.9 ± 0.6 kcal/mol   activation energy 73.5 ± 0.6 kcal/mol

CC(=N)O[NH:3][CH2:2][CH2:1]C>>CC(=N)O[NH2:3].C[CH:1]=[CH2:2]
broken C1–H4, C2–N3; formed N3–H4
energy change +20.9 ± 0.6 kcal/mol   activation energy 85.4 ± 0.6 kcal/mol


Br[C:4](C1=NC1)=[CH2:3].N1OC([SH:1])=[CH:2]1>>Br[C@@:4](C1=NC1)([C@@H:2]1NOC1=[S:1])[CH3:3]
broken S1–H5; formed C2–C4, H5–C3
energy change -45.9 ± 0.8 kcal/mol   activation energy 16.3 ± 0.8 kcal/mol

Br[C:4](C1=NC1)=[CH2:3].S[C:1]1=C[NH:2]O1>>S[C@:1]1([CH2:3][C@@H:4](Br)C2=NC2)C=[N:2]O1
broken N2–H5; formed C1–C3, H5–C4
energy change -37.4 ± 0.8 kcal/mol   activation energy 20.3 ± 0.8 kcal/mol

Br[C:4](C1=NC1)=[CH2:3].N1OC([SH:1])=[CH:2]1>>Br[C@H:4](C1=NC1)[CH2:3][C@@H:2]1NOC1=[S:1]
broken S1–H5; formed C2–C3, H5–C4
energy change -45.6 ± 0.8 kcal/mol   activation energy 21.9 ± 0.8 kcal/mol

Br[C:4](C1=NC1)=[CH2:3].S[C:1]1=C[NH:2]O1>>S[C@@:1]1([C@@:4](Br)(C2=NC2)[CH3:3])C=[N:2]O1
broken N2–H5; formed C1–C4, H5–C3
energy change -35.6 ± 0.8 kcal/mol   activation energy 22.1 ± 0.8 kcal/mol

BrC(C1=[N:4]C1)=[CH2:3].S[C:1]1=[CH:2]NO1>>S[C@:1]12ON[C@H:2]1[N:4]1CC1=C(Br)[CH2:3]2
formed C1–C3, C2–N4
energy change -32.8 ± 0.8 kcal/mol   activation energy 24.4 ± 0.8 kcal/mol